Calculated relative energies of isomers, kcal/mol (gas phase, no zero-point energy; best shapes found; ±0.7 kcal/mol)

C/[NH+]=c1\c([O-])nsnc1F < C/N=C(OC#N)/C(F)=N\S < CN/C(OC#N)=C(/F)N=S
0.0, 35.0, 47.7